Computed reactions, easiest found (electronic energies, gas phase; products apart, ions in contact; closed-shell steps only; machine-learned potential)

# O/C(CF)=C1/N=CCO1

| product | barrier (kcal/mol) | reaction energy (kcal/mol) | kind |
|---|---|---|---|
| C=C/N=C(\O)C(=O)CF | 43.5 ± 0.7 | -3.6 ± 0.6 |  |
| [O-]C(=C=[N+]=CCO)CF | 55.1 ± 0.6 | +36.7 ± 0.6 |  |
| O=CCN=C=C(O)CF | 65.6 ± 0.7 | +25.9 ± 0.6 |  |
| OC(CF)c1ncco1 | 70.8 ± 0.6 | -15.4 ± 0.6 | [1,5] hydrogen shift |


# CN([O-])C=[N+](C)C

| product | barrier (kcal/mol) | reaction energy (kcal/mol) | kind |
|---|---|---|---|
| CN(C)[C]N(C)O | 47.6 ± 0.5 | +22.1 ± 0.5 | [1,3] hydrogen shift |
| C=NC=[N+](C)C.[OH-] | 51.6 ± 0.5 | +35.5 ± 0.5 | loss of hydroxide |
| C/N=C/N(C)OC | 56.7 ± 0.5 | -0.6 ± 0.5 | [1,4] shift of a group |


# CC[C@@H]1C[C@H](F)[C@@H]1C

| product | barrier (kcal/mol) | reaction energy (kcal/mol) | kind |
|---|---|---|---|
| C/C=C\CC.C=CF | 68.3 ± 2.1 | +25.0 ± 0.6 | retro-[2+2] cycloaddition |
| C=CC(F)CCCC | 70.7 ± 2.1 | -0.5 ± 0.6 |  |